Loss of formaldehyde, calculated (gas phase, no zero-point energy; products apart; closed-shell steps only; from a machine-learned potential)

(barrier, reaction energy; eV)
COC1(Cl)N=NSC1=N → C=O.Nc1snnc1Cl: 2.30 ± 0.03, -0.15 ± 0.03
C[C@H](N)[C@@H](Br)CCO → C=O.C[C@H](N)[C@H](C)Br: 4.15 ± 0.02, 0.82 ± 0.02
C=C(Cl)N(O)CO → C/C(Cl)=N\O.C=O: 1.79 ± 0.02, 0.19 ± 0.02
COC1=C(C(=O)CO)[SiH2]1 → C=O.COC1=C(C=O)[SiH2]1: 4.63 ± 0.03, 1.21 ± 0.03
C#CC1(C)CO1 → C#CC=C.C=O: 3.65 ± 0.01, 0.40 ± 0.01
O=C(CO)C(O)CF → C=O.O=CC(O)CF: 4.51 ± 0.03, 1.11 ± 0.02
C=C1CC(S)(C=O)CO1 → C=C1CC(=S)CO1.C=O: 3.18 ± 0.09, 1.21 ± 0.03
C=CCCC(=C)NCO → C=CCCC(C)=N.C=O: 1.84 ± 0.03, 0.55 ± 0.03
COC(C(=O)Br)=C(C)C → C=O.CC(C)=C=C(O)Br: 3.31 ± 0.03, 1.90 ± 0.03
C=C(C)C(Cl)SCO → C=C(C)C(S)Cl.C=O: 2.35 ± 0.02, 0.91 ± 0.02